[R]CS with furan (addition): computed barriers for 7 substituents R (electronic energies, gas phase; relative to separate molecules; lowest routes found; ±0.7 kcal/mol)

R = hydroxy: OCS.c1ccoc1 → OCSC1C=CCO1

R,barrier / kcal/mol,reaction energy / kcal/mol
ethynyl,38,-5
acetyl,36,-6
methoxymethyl,42,-2
aminomethyl,40,-2
hydroxy,36,-5
mercapto,37,-5
dimethylamino,39,-2